Lowest calculated barriers found (gas phase, no zero-point energy; products apart; closed-shell steps only; from a machine-learned potential, ±0.6 kcal/mol)

# N=C(N)NC(N)(N)ON

| product | reaction energy (kcal/mol) | barrier (kcal/mol) | kind |
|---|---|---|---|
| N.N=C(N)/N=C(\N)ON | 2.4 | 41.7 | loss of ammonia |
| N.N=C(N)NC(=N)ON | 8.9 | 65.3 | loss of ammonia |
| N.N#CNC(N)(N)ON | 19.7 | 67.7 | loss of ammonia |